Easiest reactions found, calculated (gas phase, electronic energies; reactants and products apart; closed-shell steps only)

{"reactant": "C=C=C(C)/C(N)=C/CC", "reactions_kcal_mol": [{"product": "C=C1C(C)=C(N)C1CC", "barrier": 32, "reaction_energy": -8, "error": 1, "type": "ring closure (ring of 4)"}, {"product": "C#C/C(C)=C(/N)CCC", "barrier": 49, "reaction_energy": 0, "error": 1, "type": "[1,5] hydrogen shift"}, {"product": "C=C[C@@]1(C)C(=N)[C@H]1CC", "barrier": 57, "reaction_energy": 10, "error": 2}, {"product": "C=C=C(C)C(=N)CCC", "barrier": 68, "reaction_energy": -2, "error": 1, "type": "[1,3] hydrogen shift"}, {"product": "C.C=C=C(C)C(=N)C=C", "barrier": 72, "reaction_energy": 18, "error": 1, "type": "loss of methane"}, {"product": "C=C1[C@@H](C)C(=N)[C@@H]1CC", "barrier": 85, "reaction_energy": -6, "error": 2}]}

{"reactant": "O=C1CCC(C2CC2)N1", "reactions_kcal_mol": [{"product": "OC1=NC(C2CC2)CC1", "barrier": 52, "reaction_energy": 12, "error": 1, "type": "[1,3] hydrogen shift"}, {"product": "OC1=CCC(C2CC2)N1", "barrier": 79, "reaction_energy": 27, "error": 1, "type": "[1,3] hydrogen shift"}, {"product": "NC(CC=C=O)C1CC1", "barrier": 84, "reaction_energy": 36, "error": 1}, {"product": "O[C@@]12CC[C@@H](N1)[C@H]1C[C@H]12", "barrier": 85, "reaction_energy": 18, "error": 1}, {"product": "N=C(CCC=O)C1CC1", "barrier": 90, "reaction_energy": 28, "error": 1}, {"product": "O=C1CC[C@@H]2CC[C@H]2N1", "barrier": 92, "reaction_energy": 6, "error": 1}, {"product": "CCC(N=C=O)C1CC1", "barrier": 103, "reaction_energy": 12, "error": 1}]}

{"reactant": "O=CO/C(Cl)=C\\F", "reactions_kcal_mol": [{"product": "O=C(Cl)CF.[C-]#[O+]", "barrier": 40, "reaction_energy": -16, "error": 1, "type": "loss of carbon monoxide"}, {"product": "O=CC(F)C(=O)Cl", "barrier": 46, "reaction_energy": -11, "error": 1, "type": "[1,3] shift of a group"}, {"product": "O=C=CF.O=CCl", "barrier": 53, "reaction_energy": 26, "error": 1}, {"product": "O/C(Cl)=C\\F.[C-]#[O+]", "barrier": 54, "reaction_energy": 3, "error": 1, "type": "loss of carbon monoxide"}, {"product": "O=CO/C(F)=C\\Cl", "barrier": 98, "reaction_energy": -4, "error": 1}]}

{"reactant": "C=C1ONCNC1(C)CC", "reactions_kcal_mol": [{"product": "C=C([O-])C(C)(CC)/[NH+]=C\\N", "barrier": 56, "reaction_energy": -20, "error": 1}, {"product": "C=NOC(=C)C(C)(N)CC", "barrier": 57, "reaction_energy": 2, "error": 1}, {"product": "C=C1[NH+]([O-])CNC1(C)CC", "barrier": 68, "reaction_energy": 15, "error": 2, "type": "[1,2] shift of a group"}, {"product": "C=C1ONCN=C1C.CC", "barrier": 100, "reaction_energy": 10, "error": 1, "type": "loss of ethane"}]}

{"reactant": "CSC1=COO1", "reactions_kcal_mol": [{"product": "CSC(=O)C=O", "barrier": 12, "reaction_energy": -93, "error": 2, "type": "ring opening"}]}

{"reactant": "C=CP(C)CP.CC(F)C(=O)Br", "reactions_kcal_mol": [{"product": "C/C(F)=C(/Br)OCCP(C)CP", "barrier": 42, "reaction_energy": 3, "error": 1, "type": "addition"}, {"product": "C=CP(C)CPBr.CC(F)C=O", "barrier": 44, "reaction_energy": -9, "error": 1}, {"product": "Br.C=CP(C)CPC(=O)C(C)F", "barrier": 49, "reaction_energy": -2, "error": 1}, {"product": "C=CPC.C[C@@H](F)C(=O)[C@@H](P)Br", "barrier": 77, "reaction_energy": 11, "error": 1}]}